Isomers, calculated energies in kJ/mol (gas phase, electronic energies; best shapes found; ±3 kJ/mol)

| isomer | energy |
|---|---|
| COc1ccc(/C=C/N)cc1 | 0 |
| COc1ccc(CC=N)cc1 | 4 |
| C/N=C/c1ccc(OC)cc1 | 7 |
| C=NCc1ccc(OC)cc1 | 41 |
| COc1ccc(C2CN2)cc1 | 69 |
| COC1=CC/C(=C\C=N)C=C1 | 107 |
| COC1=C=CC(C2CN2)=CC1 | 365 |

| isomer | energy |
|---|---|
| CC(C)CC=N | 0 |
| C/N=C/C(C)C | 17 |
| CC(C)=CCN | 22 |
| CC(C)C1CN1 | 65 |
| C=[NH+][CH-]C(C)C | 155 |